Calculated start, saddle point and product (electronic energies, gas phase; ±1.4 kcal/mol)

C=C(C#N)C(C)/C(C)=C/C → C[C@H]1C[C@]2(C#N)[C@@H](C)[C@]12C

Reactant (Å):
C -1.844 -0.279 -2.121
C -1.572 0.275 -0.934
C -2.634 0.394 0.029
N -3.469 0.510 0.824
C -0.199 0.793 -0.549
C -0.298 2.156 0.139
C 0.570 -0.217 0.281
C 0.082 -0.464 1.680
C 1.645 -0.806 -0.259
C 2.559 -1.808 0.373
H -2.833 -0.643 -2.358
H -1.068 -0.375 -2.867
H 0.342 0.916 -1.488
H -0.777 2.882 -0.517
H -0.883 2.096 1.055
H 0.697 2.518 0.389
H -0.992 -0.651 1.699
H 0.577 -1.314 2.141
H 0.263 0.408 2.310
H 1.904 -0.523 -1.276
H 2.203 -2.157 1.337
H 3.552 -1.381 0.519
H 2.680 -2.675 -0.276

Transition state (Å), 66.2 kcal/mol above it:
C -0.771 -0.793 -1.558
C -1.218 0.382 -0.883
C -2.468 0.470 -0.260
N -3.510 0.573 0.258
C -0.045 1.231 -0.398
C -0.422 2.412 0.478
C 0.846 0.164 0.233
C 0.751 -0.029 1.706
C 1.007 -0.934 -0.662
C 1.313 -2.317 -0.155
H -1.414 -1.667 -1.529
H -0.303 -0.646 -2.525
H 0.466 1.599 -1.298
H -1.048 3.110 -0.074
H -0.981 2.092 1.356
H 0.468 2.943 0.810
H -0.272 -0.312 1.992
H 1.426 -0.805 2.059
H 0.978 0.894 2.238
H 1.517 -0.684 -1.586
H 0.617 -2.614 0.628
H 2.323 -2.372 0.257
H 1.246 -3.045 -0.961

Product (Å), at 7.2 kcal/mol:
C -0.511 -0.822 -1.553
C -0.958 0.203 -0.520
C -2.262 0.312 0.048
N -3.312 0.389 0.534
C 0.032 1.343 -0.463
C -0.318 2.546 0.367
C 0.385 0.067 0.238
C 0.627 -0.021 1.720
C 0.846 -0.967 -0.804
C 1.068 -2.362 -0.260
H -1.086 -1.744 -1.507
H -0.483 -0.460 -2.580
H 0.540 1.557 -1.399
H -0.913 3.253 -0.211
H -0.899 2.268 1.245
H 0.584 3.055 0.705
H -0.271 -0.323 2.259
H 1.397 -0.762 1.927
H 0.961 0.928 2.134
H 1.715 -0.638 -1.377
H 0.218 -2.679 0.346
H 1.963 -2.417 0.358
H 1.182 -3.073 -1.078

Bond lengths, start to saddle to product (Å; atoms in order): C1–C9 3.99, 2.00, 1.56; C2–C7 2.51, 2.36, 1.55